Easiest reactions found, calculated (electronic energies, gas phase; reactants and products apart; closed-shell steps only)

Start: CC(C)NCCO
- C=CC.NCCO: reaction energy +0.86 ± 0.02 eV; barrier 3.24 ± 0.02 eV
- C=CNC(C)C.O: reaction energy +0.35 ± 0.02 eV; barrier 3.31 ± 0.02 eV
- C.C/C=N\CCO: reaction energy +0.68 ± 0.02 eV; barrier 3.77 ± 0.09 eV
- C.C/C=N/CCO: reaction energy +0.56 ± 0.02 eV; barrier 3.79 ± 0.09 eV
- C=O.CNC(C)C: reaction energy +0.95 ± 0.02 eV; barrier 4.30 ± 0.02 eV
- CCCNCCO: reaction energy +0.10 ± 0.02 eV; barrier 5.21 ± 0.02 eV

---

Start: OC1=C=N[C]C(F)=C1F
- N#C[C@@]1(O)C2=C(F)[C@]21F: reaction energy -0.03 ± 0.03 eV; barrier 1.08 ± 0.03 eV
- [O-]c1c[n+]#cc(F)c1F: reaction energy -0.93 ± 0.09 eV; barrier 1.88 ± 0.09 eV
- O=C=C1N=C1/C(F)=C/F: reaction energy -0.32 ± 0.03 eV; barrier 3.33 ± 0.03 eV
- OC1=C=NC(F)=C=C1F: reaction energy -0.35 ± 0.09 eV; barrier 3.64 ± 0.09 eV

---

Start: CC1=C(SC(Cl)=C=S)N1
- CC12[NH+]=C1SC(Cl)=C2[S-]: reaction energy -1.03 ± 0.09 eV; barrier 0.71 ± 0.03 eV
- CC#CNC(=S)C(=S)Cl: reaction energy -2.23 ± 0.03 eV; barrier 1.06 ± 0.03 eV

---

Start: C/C(=C\S)CS.C=C(S)CO
- CC(CS)(CS)CC(=S)CO: reaction energy -0.99 ± 0.03 eV; barrier 0.99 ± 0.03 eV
- C[C@@](S)(CO)[C@](C)(C=S)CS: reaction energy -0.78 ± 0.03 eV; barrier 1.16 ± 0.03 eV

---

Start: COC(=O)C(N)(CN)OC
- CO.COC(=O)C(=N)CN: reaction energy +0.68 ± 0.03 eV; barrier 2.48 ± 0.03 eV
- CO.COC1(N)CNC1=O: reaction energy +1.20 ± 0.03 eV; barrier 2.58 ± 0.03 eV
- CO.COC(=N)CN.[C-]#[O+]: reaction energy +1.09 ± 0.03 eV; barrier 2.90 ± 0.03 eV

---

Start: C=N[C@@]1(C)SN[C@]1(C)[C@@H](Cl)Br
- C=[N+]=C(C)[C@](C)(N[S-])[C@@H](Cl)Br: reaction energy +0.88 ± 0.09 eV; barrier 1.63 ± 0.09 eV
- C=C(NS/C(C)=N/C)C(Cl)Br: reaction energy -0.25 ± 0.03 eV; barrier 2.43 ± 0.03 eV

---

Start: COSC#CC(C)F
- C=O.CC(F)C=C=S: reaction energy -0.53 ± 0.02 eV; barrier 1.47 ± 0.02 eV
- COC(=C=S)C(C)F: reaction energy -0.79 ± 0.02 eV; barrier 2.27 ± 0.02 eV
- C=CC#CSOC.F: reaction energy +0.50 ± 0.02 eV; barrier 2.54 ± 0.02 eV
- CC=C=C(F)SOC: reaction energy +0.13 ± 0.02 eV; barrier 2.63 ± 0.02 eV

---

Start: C#CC(Br)(CC)C(=C)C
- Br.C#C/C(=C\C)C(=C)C: reaction energy +0.48 ± 0.03 eV; barrier 1.81 ± 0.09 eV
- C=C.C=C=C(Br)C(=C)C: reaction energy +0.99 ± 0.03 eV; barrier 2.67 ± 0.03 eV
- C#CC.C=C=C(Br)CC: reaction energy +1.49 ± 0.03 eV; barrier 3.07 ± 0.03 eV

---

Start: CNC1=C(O)CC1
- C=C(O)C(=C)NC: reaction energy -0.51 ± 0.02 eV; barrier 1.49 ± 0.02 eV
- CCC(=C=O)NC: reaction energy -0.21 ± 0.02 eV; barrier 3.31 ± 0.02 eV
- CNC1=CCC1=O.[H][H]: reaction energy +0.75 ± 0.02 eV; barrier 3.68 ± 0.02 eV
- CCC(O)=C=NC: reaction energy +0.19 ± 0.02 eV; barrier 4.16 ± 0.02 eV

---

Start: CC#CC1=CCC(O)C1=O
- C=C/C(C#CC)=C(/O)C=O: reaction energy +0.64 ± 0.02 eV; barrier 1.86 ± 0.02 eV
- C=C=C=C1CCC(O)C1=O: reaction energy +0.64 ± 0.02 eV; barrier 3.35 ± 0.02 eV
- CC#C[C@@H]1C(=O)[C@@H]2C[C@H]1O2: reaction energy +1.29 ± 0.02 eV; barrier 3.80 ± 0.02 eV
- CC#C/C(=C/C)C(=O)C=O: reaction energy +0.80 ± 0.02 eV; barrier 4.08 ± 0.02 eV
- CC#CC1=C(O)C(O)C=C1: reaction energy +0.62 ± 0.02 eV; barrier 4.14 ± 0.02 eV

---

Start: CPF.[SiH3]C1C=C1
- CP.F[SiH2]C1C=C1: reaction energy -1.23 ± 0.02 eV; barrier 1.82 ± 0.02 eV
- CP[SiH2]C1C=C1.F: reaction energy -0.01 ± 0.02 eV; barrier 2.84 ± 0.02 eV
- C1=CC1.CP(F)[SiH3]: reaction energy -0.12 ± 0.02 eV; barrier 2.93 ± 0.03 eV

---

Start: CCN1CN=C=C1C
- CCn1c[nH+][c-]c1C: reaction energy -1.25 ± 0.02 eV; barrier 1.47 ± 0.02 eV